Easiest reactions found, calculated (gas phase, no zero-point energy)

product, reaction energy, barrier (kJ/mol)

Start: CC1(COC#N)C=N1
[C-]#[N+]C(C)COC#N	-74 ± 2	181 ± 2
CC(C#N)COC#N	-164 ± 2	192 ± 9
C/C(C=N)=C\OC#N	-88 ± 2	207 ± 9
[CH]/N=C(\C)COC#N	44 ± 2	219 ± 3
CC1(CN=C=O)C=N1	-101 ± 2	228 ± 2
C=C(C=N)COC#N	-81 ± 2	232 ± 9
N=C1CC2(C=N2)CO1	-61 ± 2	357 ± 2